Isomers, calculated energies in kJ/mol (electronic energies, gas phase; best shapes found; machine-learned potential, ±2 kJ/mol)

| isomer | energy |
|---|---|
| CC(=O)CNCC(=O)O | 0 |
| C=C(O)CNCC(=O)O | 45 |
| C/C(O)=C\NCC(=O)O | 51 |
| CC1(O)CNC=C(O)O1 | 70 |
| CC(=O)CNC=C(O)O | 90 |

| isomer | energy |
|---|---|
| CC1OCC[Si]1(C)C | 0 |
| C=C[Si](C)(C)CCO | 29 |
| C=C[Si](C)(C)C(C)O | 38 |
| C=[Si](C)C(C)OCC | 196 |

| isomer | energy |
|---|---|
| O=CCN[SiH2]O | 0 |
| OC1CN[SiH2]O1 | 13 |
| O=C(O)CN[SiH3] | 93 |
| OC(O)=CN[SiH3] | 189 |
| OC1(O[SiH3])CN1 | 199 |

| isomer | energy |
|---|---|
| CS(=O)COS(C)(=O)=O | 0 |
| C[S+](O)[CH-]OS(C)(=O)=O | 97 |
| [CH2-][S+](O)COS(C)(=O)=O | 108 |
| CS1(O)COS(=O)(=O)C1 | 119 |
| C=S(=O)(O)OCS(C)=O | 167 |
| [CH2-][S+]1COS(C)(=O)(O)O1 | 287 |

| isomer | energy |
|---|---|
| CS(=O)(=O)OCS | 0 |
| CS1(=O)(O)OCS1 | 185 |
| C=S(=O)(O)OCS | 201 |

| isomer | energy |
|---|---|
| CCC(C)(N)CC=N | 0 |
| C/C=C(\C)CC(N)N | 9 |
| CC[C@@]1(C)C[C@H](N)N1 | 24 |